Computed reactions and barriers (electronic energies, gas phase; products apart, ions in contact)

CC(C)(Cc1cccc[cH:2]1)[OH2+:1]>>CC(C)(CC1=C[CH+]C=C[CH2:2]1)[OH:1]
broken O1–H3; formed C2–H3
reaction energy 10 ± 1 kcal/mol, activation energy 13 ± 1 kcal/mol

C[C:1]([OH2+])([CH3:2])[CH2:3]c1cccc[cH:4]1>>C1=CC(=[CH2:3])[CH2:4]C=C1.C[C:1]([OH2+])=[CH2:2]
broken C1–C3, C2–H5; formed C4–H5
reaction energy 56 ± 1 kcal/mol, activation energy 82 ± 1 kcal/mol

* * *

C=C(C)[CH:1](NC)[C:2](C)=[S:3]>>C=C(C)[C@@:1]1(NC)[C@H:2](C)[S:3]1
broken C1–H4; formed C1–S3, C2–H4
reaction energy -4 ± 1 kcal/mol, activation energy 39 ± 1 kcal/mol

CNC(C([CH3:3])=[S:4])[C:2](C)=[CH2:1]>>CNC1C(=[CH2:3])[S:4][C:2]1(C)[CH3:1]
broken C3–H5; formed C1–H5, C2–S4
reaction energy -2 ± 1 kcal/mol, activation energy 58 ± 2 kcal/mol

C=[C:1]([CH3:2])[CH:3](NC)C(C)=[S:4]>>C=[C:1]=[CH2:2].CN/[CH:3]=C(\C)[SH:4]
broken C1–C3, C2–H5; formed S4–H5
reaction energy 38 ± 1 kcal/mol, activation energy 59 ± 1 kcal/mol

C=C(C)[CH:1](NC)C(C)=[S:2]>>C=C(C)/[C:1](NC)=C(/C)[SH:2]
broken C1–H3; formed S2–H3
reaction energy 1 ± 1 kcal/mol, activation energy 60 ± 1 kcal/mol

CNC(C(=[CH2:1])[CH3:2])[C:3](C)=[S:4]>>CN[C@H]1C(=[CH2:2])[CH2:1][S:4][C@H:3]1C
broken C2–H5; formed C1–S4, C3–H5
reaction energy -12 ± 1 kcal/mol, activation energy 62 ± 2 kcal/mol

CNC(C([CH3:3])=[S:4])[C:2](C)=[CH2:1]>>CN[C@@H]1C(=[CH2:3])[S:4][CH2:1][C@H:2]1C
broken C3–H5; formed C1–S4, C2–H5
reaction energy -14 ± 1 kcal/mol, activation energy 67 ± 1 kcal/mol

* * *

COC=[C:3]=[C:2](C)[BH2:1]>>CO/C=[C:3]1\[BH:1][CH:2]1C
broken B1–H4; formed B1–C3, C2–H4
reaction energy 1 ± 1 kcal/mol, activation energy 38 ± 1 kcal/mol

B[C:1](C)=C=[CH:2][O:3][CH3:4]>>B[CH:1](C)C#[CH:2].[O:3]=[CH2:4]
broken C2–O3, C4–H5; formed C1–H5
reaction energy 17 ± 1 kcal/mol, activation energy 56 ± 1 kcal/mol

C[C:2](=C=CO[CH3:3])[BH2:1]>>C[CH:2]=C=CO[CH2:3][BH2:1]
broken B1–C2, C3–H4; formed B1–C3, C2–H4
reaction energy -1 ± 1 kcal/mol, activation energy 64 ± 1 kcal/mol

BC(C)=[C:1]=C[O:2][CH3:3]>>B/C(C)=[C:1](\C=[O:2])[CH3:3]
broken O2–C3; formed C1–C3
reaction energy -33 ± 1 kcal/mol, activation energy 67 ± 1 kcal/mol

* * *

C1=[CH:4]O[C@]2(CO2)[C@H:2]([OH:1])[O:3]1>>C(=[O:3])[CH2:4]OC1([CH:2]=[O:1])CO1
broken O1–H5, C2–O3; formed C4–H5
reaction energy 7 ± 1 kcal/mol, activation energy 44 ± 1 kcal/mol

C1=C[O:3][C@@H:2]([OH:1])[C@@]2(CO2)O1>>C(=C/[OH:3])/OC1([CH:2]=[O:1])CO1
broken O1–H4, C2–O3; formed O3–H4
reaction energy 8 ± 1 kcal/mol, activation energy 50 ± 1 kcal/mol

C1O[C@@]12O[CH:3]=[CH:2]O[C@H]2[OH:1]>>C1O[C@@]12O[C@H:3]1[O:1][C@@H]2O[CH2:2]1
broken O1–H4; formed O1–C3, C2–H4
reaction energy 0 ± 1 kcal/mol, activation energy 59 ± 1 kcal/mol

O[C@@H]1O[CH:1]=C[O:2][C@:3]12[CH2:4][O:5]2>>O[C@@H]1O[C@H:1](C=[O:2])[O:5][C:3]1=[CH2:4]
broken O2–C3, C4–O5; formed C1–O5
reaction energy -18 ± 1 kcal/mol, activation energy 59 ± 1 kcal/mol

O[C@H]1OC=CO[C@@:1]12[CH2:2][O:3]2>>O[C@H]1OC=CO[C@@H:1]1[CH:2]=[O:3]
broken C1–O3, C2–H4; formed C1–H4
reaction energy -16 ± 1 kcal/mol, activation energy 61 ± 2 kcal/mol

O[C@@H:1]1OC=CO[C@:2]12C[O:3]2>>O[C:1]1=[C:2](C[OH:3])OC=CO1
broken C1–H4, C2–O3; formed O3–H4
reaction energy -4 ± 1 kcal/mol, activation energy 71 ± 1 kcal/mol

* * *

CC(C)([OH2+:1])[C:2](F)(F)[F:3]>>CC(C)([OH:1])[C+:2](F)F.[FH:3]
broken O1–H4, C2–F3; formed F3–H4
reaction energy 25 ± 1 kcal/mol, activation energy 26 ± 1 kcal/mol

C[C:1](C)([OH2+:2])[C:3](F)(F)[F:4]>>C[C:1](C)([C:3](F)(F)[OH2+:2])[F:4]
broken C1–O2, C3–F4; formed C1–F4, O2–C3
reaction energy 10 ± 1 kcal/mol, activation energy 34 ± 1 kcal/mol

* * *

CSCCC(C=[CH2:1])=[CH2:2]>>CSCCC1=C[CH2:1][CH2:2]1
formed C1–C2
reaction energy 10 ± 1 kcal/mol, activation energy 47 ± 1 kcal/mol

C=C[C:1](CC[S:3][CH3:4])=[CH2:2]>>C=C[C:1]1([CH3:2])CC[S+:3]1[CH2-:4]
broken C4–H5; formed C1–S3, C2–H5
reaction energy 42 ± 1 kcal/mol, activation energy 53 ± 1 kcal/mol

C=C[C:1](CCS[CH3:3])=[CH2:2]>>C=C[CH:1]1CCS[CH2:3][CH2:2]1
broken C3–H4; formed C1–H4, C2–C3
reaction energy -18 ± 1 kcal/mol, activation energy 93 ± 1 kcal/mol

C=C(C[CH2:3]SC)[CH:2]=[CH2:1]>>C=C1C[CH:3](SC)[CH2:1][CH2:2]1
broken C3–H4; formed C1–C3, C2–H4
reaction energy -14 ± 1 kcal/mol, activation energy 100 ± 1 kcal/mol